Easiest calculated reactions found for FC(F)C1CS1, by partner (gas phase, electronic energies; relative to separate molecules; products apart, ions in contact; closed-shell steps only)

- borane → FC(F)C1[BH-]2C[S+]21.[H][H] (barrier 38 ± 1 kcal/mol, reaction energy -19 ± 1 kcal/mol)
- dimethylamine → CN(C)CC(S)C(F)F (barrier 40 ± 1 kcal/mol, reaction energy -18 ± 1 kcal/mol)
- hydrazine → NNCC(S)C(F)F (barrier 45 ± 1 kcal/mol, reaction energy -16 ± 1 kcal/mol)
- vinyl alcohol → O=CCCC(S)C(F)F (barrier 46 ± 1 kcal/mol, reaction energy -30 ± 1 kcal/mol)
- cyclopentadiene → FC(F)[C@@]1([C@@H]2C=CCC2)CS1 (barrier 50 ± 1 kcal/mol, reaction energy -22 ± 1 kcal/mol)
- trimethylamine → C=C([S-])C(F)F.C[NH+](C)C (barrier 51 ± 2 kcal/mol, reaction energy -2 ± 1 kcal/mol)